Isomers, calculated energies in kcal/mol (gas phase, no zero-point energy; best shapes found; machine-learned potential, ±0.6 kcal/mol)

CC/C=C(/F)C(C)=O < C=C(OC)/C(F)=C/C < C=C/C(F)=C(/C)OC < COC1(C)CC=C1F < C=[O+][C-](C)/C(F)=C\C
0.0, 17.9, 22.5, 30.5, 62.5

CC1=CC=PSC1 < C=C(C)/C=C\P=S < CC12C=CP1SC2 < CC1(C=S)CC=P1
0.0, 14.0, 17.0, 34.9

C/C=C1/ON(C=O)C1(C)N < CC#CC(C)(N)N(O)C=O < CC(N)=C=C(C)O/C=N\O
0.0, 5.8, 17.5

CN=P(C)(OC)/C(C)=C1/CN1 < C/C(=C1\CN1)P(C)N(C)CO < CON(C)P(C)/C(C)=C1/CN1
0.0, 9.5, 49.5

CC1(O)C=CC(=O)NC1 < CC1(CN)C=CC(=O)O1 < CNC(=O)/C=C\C(C)=O < CC1(O)C=CC(O)=NC1 < C=NC(=O)C/C=C(\C)O < C=NC(=O)/C=C\C(C)O < CC(O)(C=N)/C=C\C=O < CC1(O)C=[NH+]C([O-])=CC1
0.0, 2.2, 8.8, 10.9, 28.5, 32.2, 34.2, 41.1

C[C@@H]1C=C(F)[C@@](C)(P)C1 < C=C(P)/C(F)=C/C(C)C < C=C(C)/C=C(/F)C(C)P < C/C(P)=C(/F)[C@H]1C[C@@H]1C
0.0, 13.4, 15.1, 21.6

CSC(C)(C)C(C)=O < CC(=O)CSC(C)C < CC1(O)CSC1(C)C < C=C(C)C(C)(O)CS
0.0, 1.6, 7.4, 14.8

S=C1CCSNC1 < SC1=CNSCC1 < N=CC1(S)CCS1 < N=CC(S)CC=S < N=C=C(S)CCS < C=C/C(S)=C\NS
0.0, 2.4, 5.0, 9.3, 13.9, 18.0

C=C1C=NC(F)(F)OC1Cl < C#C/C=N/C(F)(F)OCCl ≈ C=C=CN1C(Cl)OC1(F)F < C#C/C=N/C(Cl)OC(F)F
0.0, 38.5, 38.5, 39.6

C#CC(=N)C(C)CO < C#C[C@]1(N)OC[C@H]1C < C=C=C(N)OCC=C
0.0, 12.6, 15.7